Isomers by computed energy, kJ/mol (electronic energies, gas phase; best shapes found; from a machine-learned potential)

CC1CCC=C/C1=N/O  0
C=C1CCCC/C1=N/O  26 ± 3
C=CC/C(=N/O)C(=C)C  114 ± 3
C=CCC1=NOC1(C)C  130 ± 3
C=CCC(N=O)=C(C)C  153 ± 3

CN(C)C(N)(N)C=S  0
CN(C)[C@]1(N)N[C@@H]1S  53 ± 2
CN(C)[C@]1(N)N[C@H]1S  56 ± 2
C[NH+](C)C(N)(N)[C-]=S  188 ± 2

CCC1=NCSCC1  0
CCC(CC)=NC=S  41 ± 2
C=N/C(=C\CS)CC  89 ± 2
C=N/C(=C\C)CCS  90 ± 2
C=N/C(=C/C)CCS  91 ± 2
C=NC(CC)CC=S  97 ± 2
C=[N+]=C(CC)CC[S-]  268 ± 9

CC1=C/C(=N/O)C=CC1  0
CC#CC1=NOC(C)C1  119 ± 3
C=CC/C(C#CC)=N\O  183 ± 3
CC1=C=C(NO)CC=C1  250 ± 3